Easiest reactions found, calculated (electronic energies, gas phase; reactants and products apart; closed-shell steps only; machine-learned potential)

Reactions of CC(O)/C=C/P.OC1NNC1=S
* C[C@H](O)[C@@H](C=P)S[C@@H]1NN[C@H]1O, barrier 22.1 ± 0.9 kcal/mol; ΔE -7.9 ± 0.9 kcal/mol  (addition)

---

Reactions of C[C@H](Br)[C@@]1(CS)ONC[C@H]1O
* Br.C=C[C@@]1(CS)ONC[C@H]1O, barrier 61.5 ± 0.8 kcal/mol; ΔE 21.6 ± 0.8 kcal/mol  (loss of hydrogen bromide)
* C[C@H](Br)/C(=C\S)[C@H](O)CNO, barrier 63.9 ± 0.8 kcal/mol; ΔE 10.7 ± 0.8 kcal/mol
* C[C@H](Br)[C@]1(CS)C=CNO1.O, barrier 76.6 ± 0.8 kcal/mol; ΔE 11.2 ± 0.8 kcal/mol  (loss of water)

---

Reactions of CC#COC(C)N
* CC=C=O.CC=N, barrier 20.2 ± 0.5 kcal/mol; ΔE -9.4 ± 0.5 kcal/mol
* C=CN.CC=C=O, barrier 28.0 ± 0.5 kcal/mol; ΔE -6.4 ± 0.5 kcal/mol
* CC#CO.CC=N, barrier 37.4 ± 0.5 kcal/mol; ΔE 19.6 ± 0.5 kcal/mol
* CC#CN.CC=O, barrier 56.0 ± 0.5 kcal/mol; ΔE 7.3 ± 0.5 kcal/mol  (loss of acetaldehyde)

---

Reactions of O/C=C1\CC[SiH](CO)C1
* OC[C@]12CC[Si@H](CO1)C2, barrier 58.7 ± 0.6 kcal/mol; ΔE -4.8 ± 0.6 kcal/mol
* C=C(C=O)C[SiH](C)CO, barrier 75.6 ± 0.8 kcal/mol; ΔE -1.8 ± 0.6 kcal/mol

---

Reactions of C#CC(C)CC(=O)C=C
* C=CC(=C)OC=C=CC, barrier 48.8 ± 0.4 kcal/mol; ΔE 19.5 ± 0.4 kcal/mol  ([3,3] sigmatropic shift)
* C#CC(C)CC(O)=C=C, barrier 73.8 ± 0.4 kcal/mol; ΔE 25.6 ± 0.4 kcal/mol  ([1,3] hydrogen shift)
* C=C=C1CC(C)C(=C)O1, barrier 82.2 ± 2.0 kcal/mol; ΔE 0.0 ± 0.4 kcal/mol
* C=CC1=CC(C)C=CO1, barrier 83.9 ± 0.4 kcal/mol; ΔE -20.3 ± 0.4 kcal/mol
* CC1CC2=CCC1=CO2, barrier 92.2 ± 0.6 kcal/mol; ΔE 78.7 ± 0.4 kcal/mol

---

Reactions of N/C=C1\CC2=C1CC(F)=C2Cl
* N/C=C1\CC2=C(Cl)C(F)=CC21, barrier 34.4 ± 0.8 kcal/mol; ΔE -4.1 ± 0.8 kcal/mol  ([1,5] hydrogen shift)
* C=C1C(=C=CN)CC(F)=C1Cl, barrier 36.4 ± 0.8 kcal/mol; ΔE -12.0 ± 0.8 kcal/mol  (ring opening)
* NCC1=CC2=C1CC(F)=C2Cl, barrier 84.2 ± 0.8 kcal/mol; ΔE 36.0 ± 0.8 kcal/mol  ([1,3] hydrogen shift)

---

Reactions of C[C@]1(F)OC[C@@H](F)O1
* C=C1OCC(F)O1.F, barrier 53.7 ± 0.6 kcal/mol; ΔE 25.9 ± 0.6 kcal/mol  (loss of hydrogen fluoride)
* CC1(F)OC=CO1.F, barrier 63.6 ± 0.6 kcal/mol; ΔE 19.6 ± 0.6 kcal/mol  (loss of hydrogen fluoride)
* CC(F)(F)OCC=O, barrier 71.0 ± 0.6 kcal/mol; ΔE 8.0 ± 0.6 kcal/mol
* C=C(F)OCC(O)F, barrier 72.3 ± 0.6 kcal/mol; ΔE 27.5 ± 0.6 kcal/mol
* C=C(F)OC(F)CO, barrier 79.3 ± 0.6 kcal/mol; ΔE 30.7 ± 0.6 kcal/mol
* CC(=O)OCC(F)F, barrier 81.9 ± 0.6 kcal/mol; ΔE -3.5 ± 0.6 kcal/mol
* CC(F)OCC(=O)F, barrier 83.9 ± 0.6 kcal/mol; ΔE 1.6 ± 0.6 kcal/mol

---

Reactions of O=C1CC=C=C(F)C1=O
* O=C1C(=O)C2CC2=C1F, barrier 56.2 ± 2.1 kcal/mol; ΔE 4.5 ± 0.7 kcal/mol
* O=C1C(F)=C=CC=C1O, barrier 69.5 ± 0.6 kcal/mol; ΔE -2.5 ± 0.7 kcal/mol  ([1,3] hydrogen shift)
* O=C1C(=O)[C@H]2C=C2[C@H]1F, barrier 78.9 ± 2.1 kcal/mol; ΔE 12.9 ± 0.7 kcal/mol

---

Reactions of CC=C=C(C)F.SC=C=C=CS
* C/C(F)=C\C(C)C(=C=CS)C=S, barrier 18.4 ± 0.8 kcal/mol; ΔE -47.9 ± 0.8 kcal/mol  (addition)

---

Reactions of O=CC1NCN1
* C1N[C@H]2O[C@H]2N1, barrier 43.7 ± 0.4 kcal/mol; ΔE -6.0 ± 0.4 kcal/mol
* C=N.N=CC=O, barrier 49.1 ± 0.4 kcal/mol; ΔE 5.5 ± 0.4 kcal/mol  (retro-[2+2] cycloaddition)
* [H][H].[O-]/C=C1/NC=[NH+]1, barrier 66.6 ± 0.4 kcal/mol; ΔE 45.2 ± 0.4 kcal/mol  (loss of hydrogen)
* OC=C1NCN1, barrier 77.3 ± 0.4 kcal/mol; ΔE 6.7 ± 0.4 kcal/mol  ([1,3] hydrogen shift)

---

Reactions of C=CC1([SiH3])SSN1P
* C=C/C([SiH3])=[N+](\P)S[S-], barrier 16.8 ± 0.6 kcal/mol; ΔE -1.0 ± 0.6 kcal/mol  (ring opening)
* C/C=C(/[SiH3])SSN=P, barrier 25.0 ± 0.6 kcal/mol; ΔE -21.6 ± 0.6 kcal/mol

---

Reactions of CC(Cl)=C=C=O.NNC1C=CC1
* C[C@](Cl)(C=C=O)[C@H]1C=C[C@@H]1NN, barrier 27.8 ± 0.8 kcal/mol; ΔE -35.6 ± 0.8 kcal/mol  (addition)
* C/C(Cl)=C/C(=O)C1C=C(NN)C1, barrier 38.8 ± 0.9 kcal/mol; ΔE -47.0 ± 0.8 kcal/mol  (addition)